Calculated barriers (electronic energies, gas phase; closed-shell steps only; machine-learned potential)

Reactions of C=C(NC)/C(C)=C(\C)CC

| product | barrier (kcal/mol) |
|---|---|
| CCC1(C)CC(NC)=C1C | 43.7 ± 0.7 |
| CC[C@H](C)[C@@]1(C)C/C1=N\C | 67.4 ± 2.1 |

Reactions of CC(C)(CBr)C(=O)CO

| product | barrier (kcal/mol) |
|---|---|
| CC(C)(CBr)C1(O)CO1 | 57.4 ± 0.6 |
| CC(C)(CBr)/C(O)=C\O | 71.3 ± 0.6 |
| CC1(C)C(=O)CC1Br.O | 89.8 ± 0.6 |
| C=O.CC(C)(C=O)CBr | 106.9 ± 0.6 |

Reactions of O[C@]12C[C@H]1CCC=N2

| product | barrier (kcal/mol) |
|---|---|
| C=CC/C(O)=N\C=C | 37.7 ± 0.6 |
| [O-][C@]12C[C@H]1CCC=[NH+]2 | 46.7 ± 0.6 |
| OC1=NC=CCCC1 | 64.8 ± 0.6 |

Reactions of CBO/C(OC=O)=C(\O)Br

| product | barrier (kcal/mol) |
|---|---|
| CB1OCO/C(=C(/O)Br)O1 | 22.7 ± 0.7 |
| CB1OC(Br)=C(OC=O)O1.[H][H] | 33.0 ± 0.8 |
| CBOC(=O)C(O)(Br)C=O | 43.9 ± 0.8 |
| CBOC=O.O=C=C(O)Br | 54.8 ± 0.8 |
| Br.CBOC(=C=O)OC=O | 59.2 ± 0.7 |

Reactions of O=NC1(CF)CN1

| product | barrier (kcal/mol) |
|---|---|
| FCC1=NOCN1 | 32.4 ± 0.5 |
| C=N/C(CF)=N\O | 37.3 ± 2.1 |
| C=[NH+]/C(CF)=N/[O-] | 42.4 ± 2.1 |
| [O-]NC1(CF)C=[NH+]1 | 66.3 ± 0.5 |
| O=NC1(F)CNC1 | 78.4 ± 0.5 |

Reactions of BCC(N)CC=C

| product | barrier (kcal/mol) |
|---|---|
| C[C@H]1BC[C@H](N)C1 | 2.5 ± 0.5 |
| BC(=C)CC(C)N | 47.6 ± 0.5 |
| BC[C@H]1C[C@H](C)N1 | 78.5 ± 0.5 |

Reactions of COC(=O)C(=O)C1CO1

| product | barrier (kcal/mol) |
|---|---|
| COC(=O)C(=O)CC=O | 53.8 ± 2.0 |
| COC(=O)/C(O)=C1/CO1 | 75.4 ± 0.4 |

Reactions of CC(S)/C=N/C=N

| product | barrier (kcal/mol) |
|---|---|
| C[C@H]1S[C@@H]1/N=C/N | 59.2 ± 0.5 |
| C[C@H]1S[C@H]1/N=C/N | 60.0 ± 0.5 |
| C#N.CC(S)C=N | 61.1 ± 0.5 |
| C/C(S)=C/NC=N | 68.4 ± 0.5 |
| N/C=N/[C@H]1C[C@@H]1S | 101.0 ± 0.5 |